Calculated reaction energies (gas phase, no zero-point energy; reactants and products apart; closed-shell steps only)

Start: C=CC=C.COCOC(F)(F)F
→ C/C=C\CC(OC)OC(F)(F)F: ΔE = -1.16 ± 0.04 eV
→ C=C[C@H](C)[C@@H](OC)OC(F)(F)F: ΔE = -1.13 ± 0.04 eV
→ C=CCCCOCOC(F)(F)F: ΔE = -0.94 ± 0.04 eV
Start: C1=CCC=C1.COCCCl
→ COC[C@H](Cl)[C@@H]1C=CCC1: ΔE = -0.93 ± 0.03 eV
→ ClCCOCC1C=CCC1: ΔE = -0.90 ± 0.03 eV
→ CO[C@H](CCl)[C@@H]1C=CCC1: ΔE = -0.86 ± 0.03 eV
→ CO[C@H](CCl)[C@H]1C=CCC1: ΔE = -0.88 ± 0.03 eV
→ COC(CCl)C1CC=CC1: ΔE = -0.86 ± 0.03 eV
Start: C#CON=C=N.C=C/N=C/NC
→ C#CON(C#N)C(/N=C/C)NC: ΔE = -0.87 ± 0.04 eV
Start: BO.COCC(F)F
→ COC(BO)C(F)F.[H][H]: ΔE = 0.08 ± 0.02 eV
→ [OH2+][BH2-]COCC(F)F: ΔE = 0.66 ± 0.02 eV
→ COCCF.OBF: ΔE = -2.05 ± 0.02 eV
→ C.OBOCC(F)F: ΔE = -2.33 ± 0.02 eV
→ CC(F)F.COBO: ΔE = -2.29 ± 0.02 eV
Start: FC1C=C(C#CCl)N=NC1
→ C=N/N=C(C#CCl)\C=C\F: ΔE = 0.28 ± 0.03 eV
→ FC1C=NN=C(C#CCl)C1: ΔE = -0.30 ± 0.03 eV
→ FC1=CC(C#CCl)=NNC1: ΔE = -0.47 ± 0.03 eV
→ FC12CC(C#CCl)=NN1C2: ΔE = 0.19 ± 0.03 eV
→ FN1CC=CC(C#CCl)=N1: ΔE = 1.35 ± 0.03 eV
Start: C=[N+]=[N-].COCS(C)(=O)=O
→ N#N.[CH2-][O+](C)CS(C)(=O)=O: ΔE = 1.19 ± 0.03 eV
→ C=NNC(OC)S(C)(=O)=O: ΔE = -0.82 ± 0.03 eV
→ C=O.COCS(C)=O.N#N: ΔE = -1.53 ± 0.03 eV
→ C=NNCOCS(C)(=O)=O: ΔE = -0.64 ± 0.03 eV
Start: C#N.COCC1CO1
→ COCC(C#N)CO: ΔE = -1.83 ± 0.02 eV
→ COCC(O)CC#N: ΔE = -1.99 ± 0.02 eV
→ COC[C@H]1O[C@H]1C=N: ΔE = -0.44 ± 0.02 eV
Start: CCP(C)S
→ CC.CP=S: ΔE = 0.80 ± 0.02 eV
→ C=PCC.S: ΔE = 1.74 ± 0.02 eV
→ C/C=P/C.S: ΔE = 1.60 ± 0.02 eV
→ C.CCP=S: ΔE = 0.74 ± 0.02 eV
→ CP1CC1.S: ΔE = 1.52 ± 0.02 eV
Start: OB(O)COCCCl
→ C=COCB(O)O.Cl: ΔE = 0.59 ± 0.02 eV
→ CC(Cl)OCB(O)O: ΔE = -0.36 ± 0.02 eV
→ COCCCl.O=BO: ΔE = 1.07 ± 0.02 eV
→ C=CCl.OCB(O)O: ΔE = 0.64 ± 0.02 eV
→ COCC(Cl)B(O)O: ΔE = -0.13 ± 0.02 eV
Start: N#CC1=C[C@H]2C(=S)[C@@]12F
→ N#CC1=C(F)C(=S)C=C1: ΔE = -2.44 ± 0.03 eV
Start: FCC12C[PH]1=N2
→ C=C(CF)N=P: ΔE = 0.33 ± 0.02 eV
→ FC12CPN1C2: ΔE = 0.59 ± 0.02 eV
Start: COCC(F)F
→ CO/C=C/F.F: ΔE = 0.91 ± 0.02 eV
→ CO/C=C\F.F: ΔE = 0.92 ± 0.02 eV
→ COC(F)CF: ΔE = -0.03 ± 0.02 eV
→ C=C(F)F.CO: ΔE = 0.84 ± 0.02 eV
→ C.O=CC(F)F: ΔE = 0.22 ± 0.02 eV
→ C=[O+][CH2-].FCF: ΔE = 3.30 ± 0.02 eV
→ F.FC1COC1: ΔE = 0.86 ± 0.02 eV
→ COC=C(F)F.[H][H]: ΔE = 1.95 ± 0.02 eV